Calculated reaction energies (gas phase, no zero-point energy; relative to separate molecules; products apart, ions in contact; closed-shell steps only; ±0.03 eV)

reactant: CCO[C@@]1(C)CN[NH:1]C[C@@H:2]1Cl
product: CCOC1(C)CN[NH2+:1]C[C-:2]1Cl
bonds: broken C2–H3; formed N1–H3
reaction energy: 2.93 eV

reactant: CC[O:1][C@@:2]1([CH3:3])CNNC[C@@H]1Cl
product: CC[OH:1].ClC1CNNC[C:2]1=[CH2:3]
bonds: broken O1–C2, C3–H4; formed O1–H4
reaction energy: 0.84 eV

reactant: CCO[C@]1(C)C[NH:1]N[CH2:2][C@H:3]1[Cl:4]
product: CCOC1(C)C[NH2+:1]N[CH:2]=[CH:3]1.[Cl-:4]
bonds: broken C2–H5, C3–Cl4; formed N1–H5
reaction energy: 1.81 eV

reactant: CCO[C@@:1]1(C)[C@H](Cl)CN[NH:3][CH2:2]1
product: CCO[C@@H:1](C)[C@H](Cl)CN[N:3]=[CH2:2]
bonds: broken C1–C2, N3–H4; formed C1–H4
reaction energy: 0.48 eV

* * *

reactant: O=[CH:1]/C(=C\C=[CH2:2])OC(F)(F)F
product: O=[C:1]=C(/C=C\[CH3:2])OC(F)(F)F
bonds: broken C1–H3; formed C2–H3
reaction energy: 0.41 eV

reactant: O=C/[C:1](=C\C=[CH2:2])OC(F)(F)F
product: O=C[C:1]1(OC(F)(F)F)C=C[CH2:2]1
bonds: formed C1–C2
reaction energy: 0.49 eV

reactant: C=[CH:2]/C=C(\C=[O:1])OC(F)(F)F
product: C=[C:2]=C/C(=C\[OH:1])OC(F)(F)F
bonds: broken C2–H3; formed O1–H3
reaction energy: 0.86 eV

reactant: O=[CH:1]/[C:2](=C\C=[CH2:3])OC(F)(F)F
product: O=[C:1]1[CH:2](OC(F)(F)F)C=C[CH2:3]1
bonds: broken C1–H4; formed C1–C3, C2–H4
reaction energy: -0.74 eV

reactant: FC(F)(F)O/[C:3](=C/C=[CH2:4])[CH:2]=[O:1]
product: FC(F)(F)O[C@@:3]12C=C[CH2:4][C@@H:2]1[O:1]2
bonds: formed O1–C3, C2–C4
reaction energy: 0.21 eV

* * *

reactant: CSC(=O)/C(=[CH:1]\C)[N:2]1[CH:3]=[N:4]1
product: CSC(=O)/C([CH2:1]C)=[N:2]/[C:3]#[N:4]
bonds: broken N2–N4, C3–H5; formed C1–H5
reaction energy: -2.77 eV

* * *

reactant: CCC/[N:1]=[C:2](\F)C(C)[NH2:3]
product: CCC[NH:1][C@:2]1(F)[C@H](C)[NH:3]1
bonds: broken N3–H4; formed N1–H4, C2–N3
reaction energy: 0.82 eV

reactant: CC(N)/[C:4](F)=N/[CH2:3][CH2:2][CH3:1]
product: C[C@H](N)[C@@H:4](F)N=[CH2:3].[CH2:1]=[CH2:2]
bonds: broken C1–H5, C2–C3; formed C4–H5
reaction energy: 1.46 eV

* * *

reactant: C[CH:1]1C(O)=[C:2]1F.NOC(=O)[CH:4]=[NH:3]
product: C[C:1]1=C(O)[C@@:2]1(F)[C@H:4](C(=O)ON)[NH2:3]
bonds: broken C1–H5; formed C2–C4, H5–N3
reaction energy: -1.91 eV

reactant: CC1C([OH:1])=[C:2]1F.N=C[C:3](ON)=[O:4]
product: C[C@@H]1C(=[O:1])[C@:2]1(F)[C@:3](C=N)(ON)[OH:4]
bonds: broken O1–H5; formed C2–C3, H5–O4
reaction energy: -1.17 eV

reactant: CC1C(F)=C1[OH:1].N=C[C:2](ON)=[O:3]
product: C[C@H]1C(F)=C1[O:1][C@:2](C=N)(ON)[OH:3]
bonds: broken O1–H4; formed O1–C2, H4–O3
reaction energy: 0.00 eV

* * *

reactant: C/C=N/C(C(C)=[CH2:1])=[NH:2]
product: C/C=N/C1=C(C)[CH2:1][NH:2]1
bonds: formed C1–N2
reaction energy: 0.84 eV

reactant: C=C(C)C(=N)/[N:1]=C/[CH3:2]
product: C=C(C)C(=N)[NH:1]C=[CH2:2]
bonds: broken C2–H3; formed N1–H3
reaction energy: 0.01 eV

* * *

reactant: CO[C@@:1]12C(=CC=[CH:3][C@@H]1N)[CH2:2]2
product: CO[C@@:1]12C(=[CH2:2])C=C[C@@H:3]1[C@@H]2N
bonds: broken C1–C2; formed C1–C3
reaction energy: -0.97 eV

reactant: CO[C@@:1]12CC1=CC=C[C@@H:2]2N
product: CO[C:1]1=C(/C=C\C=[CH:2]\N)C1
bonds: broken C1–C2
reaction energy: 0.39 eV

reactant: CO[C@@]12C[C:1]1=CC=[CH:2][C@@H:3]2N
product: CO[C@@]12C[C@@:1]13C=C[CH2:2][C@@:3]23N
bonds: broken C3–H4; formed C1–C3, C2–H4
reaction energy: 0.09 eV

reactant: N[C@H]1C=C[CH:4]=C2C[C@:3]21[O:2][CH3:1]
product: NC1C=C[CH2:4]C2=[C:3]1C2.[CH2:1]=[O:2]
bonds: broken C1–H5, O2–C3; formed C4–H5
reaction energy: 1.04 eV

reactant: CO[C@@]12C[C:1]1=CC=C[C@@H:2]2[NH2:3]
product: CO[C@@]12C[C@@:1]1([NH2:3])C=CC=[CH:2]2
bonds: broken C2–N3; formed C1–N3
reaction energy: 0.90 eV

* * *

reactant: N=C1ONC[C:1]1([NH2:2])[F:3]
product: N=C1ONC[C:1]1=[NH:2].[FH:3]
bonds: broken C1–F3, N2–H4; formed F3–H4
reaction energy: 0.81 eV

reactant: N=C1ON[CH2:1][C:2]1(N)[F:3]
product: N=c1o[nH][cH:1][c:2]1N.[FH:3]
bonds: broken C1–H4, C2–F3; formed F3–H4
reaction energy: 0.39 eV

reactant: N=C1ON[CH2:1][C:2]1(N)[F:3]
product: N=C1ON[C@H:1]([F:3])[C@@H:2]1N
bonds: broken C1–H4, C2–F3; formed C1–F3, C2–H4
reaction energy: 0.10 eV

reactant: NC1(F)C[NH:2]OC1=[NH:1]
product: NC1(F)C[N-:2]OC1=[NH2+:1]
bonds: broken N2–H3; formed N1–H3
reaction energy: 1.83 eV